[1,3] hydrogen shift, calculated (gas phase, no zero-point energy; closed-shell steps only; machine-learned potential)

reaction energy, barrier in kJ/mol
O=CCCN=O>>O=CC/C=N/O  -59 ± 2  257 ± 2
C=CCCC(N)N=O>>C=CCC/C(N)=N\O  -86 ± 2  268 ± 3
CC(=O)NC(C[Si](C)(C)C)N=O>>CC(=O)N/C(C[Si](C)(C)C)=N/O  -82 ± 4  283 ± 4
COC(=O)CCN=O>>COC(=O)C/C=N/O  -58 ± 2  258 ± 2
C#CCCC(N=O)S(C)=O>>C#CCC/C(=N/[O-])[S+](C)O  28 ± 3  165 ± 3
C=CCBN>>C/C=C\BN  -10 ± 1  310 ± 2
Nc1ccc(CC(S)N=O)cc1>>Nc1ccc(C/C(S)=N\O)cc1  -72 ± 4  261 ± 4
CC1=NC(=S)C(N)SC1>>C=C1CSC(N)C(=S)N1  -21 ± 3  279 ± 3
CC(=O)OC(C)N=O>>C=C(O)OC(C)N=O  115 ± 2  317 ± 2
CC(=O)CC(CCCO)N=O>>CC(=O)C/C(CCCO)=N/O  -71 ± 3  278 ± 3